Calculated reactions, lowest barriers found (electronic energies, gas phase; relative to separate molecules; ±0.7 kcal/mol)

# BC=C=O.NC1CN1SO

| product | reaction energy (kcal/mol) | barrier (kcal/mol) | kind |
|---|---|---|---|
| B/C=C(/[O-])[N+]1(SO)CC1N | 0 | 6 | addition |